Calculated reaction path (gas phase, no zero-point energy; from a machine-learned potential, ±3 kJ/mol)

CCN1CN=CNC1 → C=NC=N.C=NCC (retro-[4+2] cycloaddition)

19
reactant, positions in Å
C 0.42 1.04 2.10
C -0.38 0.79 0.84
N 0.46 0.60 -0.34
C 1.37 -0.54 -0.23
N 0.70 -1.84 -0.16
C -0.42 -1.91 -0.77
N -0.98 -0.91 -1.54
C -0.34 0.40 -1.53
H -0.24 1.37 2.90
H 0.93 0.14 2.44
H 1.17 1.82 1.93
H -1.01 1.66 0.63
H -1.06 -0.06 1.01
H 1.98 -0.42 0.66
H 2.03 -0.52 -1.10
H -1.00 -2.82 -0.72
H -1.98 -0.96 -1.67
H 0.32 0.49 -2.40
H -1.10 1.17 -1.59

19
transition state, 176 kJ/mol above the reactant
C 0.38 1.04 2.20
C -0.46 0.92 0.95
N 0.38 0.81 -0.25
C 1.38 -0.81 -0.32
N 0.53 -1.74 0.09
C -0.47 -2.03 -0.80
N -0.71 -1.38 -1.89
C -0.15 1.10 -1.37
H -0.26 1.13 3.08
H 1.00 0.15 2.33
H 1.03 1.91 2.15
H -1.12 1.78 0.83
H -1.07 0.02 1.00
H 2.18 -0.55 0.36
H 1.61 -0.70 -1.38
H -1.10 -2.86 -0.47
H -1.53 -1.77 -2.34
H 0.41 0.95 -2.28
H -1.15 1.52 -1.44

19
product, 133 kJ/mol relative to the reactant
C 0.30 1.62 2.04
C -0.28 1.12 0.73
N 0.74 1.13 -0.30
C 1.28 -1.76 -0.38
N 0.33 -2.37 0.21
C -0.82 -2.63 -0.55
N -1.39 -1.73 -1.23
C 0.47 1.75 -1.37
H -0.45 1.60 2.83
H 1.14 1.00 2.34
H 0.66 2.65 1.94
H -1.15 1.73 0.44
H -0.62 0.09 0.85
H 2.16 -1.48 0.18
H 1.24 -1.50 -1.44
H -1.19 -3.65 -0.43
H -2.24 -2.10 -1.66
H 1.20 1.77 -2.17
H -0.48 2.26 -1.53

Changing bonds at start, saddle and product (Å; atoms numbered as listed): N3–C4 1.46, 1.91, 2.94; N7–C8 1.47, 2.59, 3.94


N#COCC(N)(S)CO → N#COCC([NH3+])([S-])CO ([1,3] hydrogen shift)

17
reactant, positions in Å
N -3.00 -0.01 3.02
C -2.34 0.31 2.11
O -1.62 0.69 1.11
C -0.79 -0.38 0.56
C 0.10 0.25 -0.51
N 0.87 1.38 -0.05
S -0.98 0.74 -1.89
C 1.07 -0.83 -0.99
O 1.89 -1.19 0.12
H -0.18 -0.79 1.36
H -1.45 -1.14 0.15
H 0.26 2.08 0.35
H 1.53 1.08 0.65
H -0.01 1.41 -2.53
H 1.66 -0.41 -1.80
H 0.51 -1.69 -1.36
H 2.61 -1.74 -0.19

17
transition state, 123 kJ/mol above the reactant
N -2.97 0.21 3.01
C -2.32 0.44 2.08
O -1.60 0.73 1.05
C -0.85 -0.41 0.53
C -0.00 0.09 -0.62
N 0.72 1.37 -0.29
S -0.89 0.68 -2.09
C 1.04 -0.94 -0.98
O 1.90 -1.11 0.14
H -0.23 -0.80 1.34
H -1.54 -1.16 0.18
H 0.19 1.91 0.39
H 1.67 1.23 0.03
H 0.29 1.70 -1.46
H 1.59 -0.58 -1.85
H 0.53 -1.87 -1.25
H 2.60 -1.73 -0.09

17
product, 72 kJ/mol relative to the reactant
N -2.87 0.15 3.08
C -2.26 0.39 2.12
O -1.58 0.70 1.07
C -0.85 -0.43 0.50
C -0.09 0.08 -0.72
N 0.66 1.35 -0.24
S -1.08 0.55 -2.10
C 1.00 -0.91 -1.07
O 1.93 -0.96 0.02
H -0.19 -0.83 1.27
H -1.57 -1.18 0.16
H -0.02 1.96 0.21
H 1.45 1.13 0.37
H 0.96 1.80 -1.11
H 1.48 -0.58 -1.99
H 0.54 -1.88 -1.25
H 2.62 -1.59 -0.18

Changing bonds at start, saddle and product (Å; atoms numbered as listed): S7–H14 1.34, 1.69, 2.59; N6–H14 2.63, 1.28, 1.02


C=C(BC)C(F)C(C)(O)O → C=C=CC(C)(O)O.CBF

22
reactant, positions in Å
C 2.02 0.49 -0.45
C 0.68 0.60 -0.36
B -0.23 0.49 -1.61
C 0.29 0.06 -3.02
C 0.10 0.84 1.01
F -0.98 1.72 0.92
C -0.41 -0.42 1.72
C -1.33 -1.27 0.87
O -1.04 -0.02 2.92
O 0.69 -1.21 2.08
H 2.67 0.60 0.41
H 2.50 0.27 -1.40
H -1.39 0.73 -1.50
H 1.36 -0.11 -3.13
H -0.02 0.80 -3.77
H -0.24 -0.86 -3.31
H 0.83 1.31 1.67
H -2.15 -0.66 0.49
H -0.78 -1.70 0.03
H -1.72 -2.07 1.49
H -1.58 0.75 2.72
H 1.04 -0.84 2.89

22
transition state, 105 kJ/mol above the reactant
C 1.72 -1.23 -0.93
C 0.84 -0.30 -0.54
B -0.30 0.59 -1.39
C 0.33 1.61 -2.42
C 0.51 0.28 0.69
F -0.84 1.37 -0.14
C -0.38 -0.35 1.74
C -1.31 -1.42 1.22
O -1.03 0.63 2.48
O 0.58 -0.94 2.58
H 2.39 -1.71 -0.23
H 1.78 -1.51 -1.97
H -1.18 -0.14 -1.76
H 1.10 2.24 -1.98
H -0.45 2.25 -2.83
H 0.78 1.08 -3.26
H 1.03 1.16 1.05
H -2.00 -0.99 0.50
H -0.74 -2.21 0.73
H -1.85 -1.83 2.06
H -1.50 1.20 1.86
H 0.82 -0.27 3.23

22
product, -45 kJ/mol relative to the reactant
C 1.25 -1.52 -1.53
C 1.06 -0.81 -0.44
B -0.93 1.23 -1.49
C 0.15 2.24 -1.94
C 0.87 -0.12 0.65
F -1.71 1.50 -0.43
C -0.03 -0.55 1.80
C -0.89 -1.75 1.48
O -0.81 0.56 2.21
O 0.75 -0.89 2.91
H 2.02 -2.26 -1.57
H 0.63 -1.37 -2.40
H -1.21 0.23 -2.08
H 0.38 3.00 -1.19
H -0.21 2.75 -2.84
H 1.06 1.73 -2.23
H 1.40 0.81 0.81
H -1.53 -1.54 0.63
H -0.27 -2.61 1.24
H -1.50 -1.98 2.35
H -1.27 0.91 1.44
H 1.08 -0.06 3.29

Bond lengths, start to saddle to product (Å; atoms in order): C2–B3 1.56, 1.68, 3.03; C5–F6 1.40, 1.92, 3.23; B3–F6 2.92, 1.57, 1.34